[1,2] shift of a group, calculated reaction energy and barrier (gas phase, electronic energies; closed-shell steps only; from a machine-learned potential)

(reaction energy, barrier; kcal/mol)
PC1=CCC1>>C1=CCC[PH2]=1  27 ± 1  71 ± 2
CCC1OB1C(=O)Cl>>CCC1O[B-]1(Cl)C#[O+]  -18 ± 1  4 ± 1
Cn1[c-][n+](C)cc1OC(F)(F)F>>Cc1nc(OC(F)(F)F)cn1C  -37 ± 1  57 ± 1
CC(S)(Br)CS>>C[C-](CS)[SH+]Br  27 ± 1  37 ± 1
N#CP1C=CC1>>[C-]#[N+]P1C=CC1  13 ± 1  39 ± 1
FC1(Cl)[C]N=C(Cl)O1>>Fc1oc(Cl)nc1Cl  -60 ± 2  11 ± 2
CC(C)(C)/C=C1/C=CC=[S+]1>>C[C+](C)C(C)c1cccs1  16 ± 1  21 ± 1
CP[C@]1(Cl)CCC[C@H]1C>>CC1CCCC1=[PH](C)Cl  11 ± 1  40 ± 1
CCC(CC)(N=O)N=O>>CC/C(N=O)=[N+](\[O-])CC  -15 ± 1  52 ± 1
FC1(Cl)[C]N=C(Cl)O1>>Fc1nc(Cl)oc1Cl  -61 ± 2  35 ± 2